Calculated reactions, lowest barriers found (gas phase, no zero-point energy; products apart, ions in contact)

**CC(N)SC=S**

| product | barrier (eV) | reaction energy (eV) |
|---|---|---|
| CC=N.S=CS | 1.01 ± 0.02 | 1.02 ± 0.02 |
| CC=[NH2+].S=C[S-] | 1.03 ± 0.02 | 0.99 ± 0.02 |
| C[C@@H]1[NH2+][C@H]([S-])S1 | 1.41 ± 0.02 | 1.36 ± 0.02 |
| C=CN.S=CS | 1.56 ± 0.02 | 1.15 ± 0.02 |
| CC1NSCS1 | 3.01 ± 0.02 | 0.37 ± 0.02 |

**CC1CCOC2=C1ON2**

| product | barrier (eV) | reaction energy (eV) |
|---|---|---|
| CC1CCOC(=N)C1=O | 0.59 ± 0.09 | -3.38 ± 0.03 |

**C/C(=C/O)C(=O)NSN**

| product | barrier (eV) | reaction energy (eV) |
|---|---|---|
| CC(=C/O)/C(O)=N\SN | 1.99 ± 0.03 | 0.79 ± 0.03 |
| CC(C=O)/C(O)=N/SN | 2.99 ± 0.03 | 0.57 ± 0.03 |
| C/C(=C/O)C(N)=O.N=S | 3.25 ± 0.03 | 1.44 ± 0.09 |
| CC1=C(O)NSNC1O | 4.22 ± 0.03 | 0.76 ± 0.03 |